Substituent effects on [R]C=C=O with silane, calculated (electronic energies, gas phase; relative to separate molecules; closed-shell steps only; lowest routes found)

R = fluoro: O=C=CF.[SiH4] → O=C=C(F)[SiH3].[H][H]

barrier, kcal/mol
O=C=COC(F)(F)F.[SiH4] → O=C=C([SiH3])OC(F)(F)F.[H][H]: 60.9 ± 0.7
O=C=CCl.[SiH4] → O=C=C([SiH3])Cl.[H][H]: 61.5 ± 0.4
C=C=O.[SiH4] → O=C=C[SiH3].[H][H]: 60.6 ± 0.5
COC=C=O.[SiH4] → COC([SiH3])=C=O.[H][H]: 63.6 ± 0.6
CC=C=O.[SiH4] → CC([SiH3])=C=O.[H][H]: 59.3 ± 0.5
N#CCC=C=O.[SiH4] → N#CCC([SiH3])=C=O.[H][H]: 62.7 ± 0.6
O=C=CF.[SiH4] → O=C=C(F)[SiH3].[H][H]: 65.0 ± 0.4